Calculated reactions and barriers (electronic energies, gas phase; relative to the pair in contact; products in contact; from a machine-learned potential, ±3 kJ/mol)

reactant: C[C:4]#[O+].O=[N+:2]([CH:1]1CN1)[O-:3]
product: C1[NH+]=[CH:1]1.C[C:4](=O)[O:3][N:2]=O
bonds: broken C1–N2; formed O3–C4
barrier: 85 kJ/mol
reaction energy: 74 kJ/mol

reactant: O=[N+](C1CN1)[O-:1].[O+]#[C:3][CH3:2]
product: O=[N+](C1CN1)[O:1][CH3:2].[O+]#[C-:3]
bonds: broken C2–C3; formed O1–C2
barrier: 274 kJ/mol
reaction energy: 47 kJ/mol